Hydrogen shift, calculated barrier (gas phase, no zero-point energy; closed-shell steps only; ±0.6 kcal/mol)

barrier in kcal/mol
O=C1CNC(Cl)C1=O>>O=C1C(Cl)=[NH+]CC1[O-]  63.1
CC/C(Cl)=C1/OC[SiH2]1>>CC/C(Cl)=C1/[OH+]C[SiH-]1  75.8
CC(=O)B1OCCS1>>CC(=O)[BH-]1OCC=[S+]1  76.2
CC1=C(N)N(C)CN1>>CC1=[NH+][CH-]N(C)C1N  64.4
[BH2-]1OC=[N+]2CCOC12>>B1O[CH-][NH+]2CCOC12  74.1
CNC(=O)C(N)c1ccncc1>>CNC(=O)/C(N)=C1/C=CN=CC1  90.8
CC(=O)B1OCCS1>>CC(=O)[BH-]1[O+]=CCS1  69.3
CC(O)/N=C1/CN=NCN1>>CC(O)/N=C1/CN=[NH+]C[N-]1  78.0
CC1NCNC1=O>>CC1[NH2+]CN=C1[O-]  65.2
C=C1NC=C(NC)CN1>>C=C1[N-]C=C(NC)C[NH2+]1  69.1
CCCc1ccn[pH]c1=O>>CCCc1ccnpc1O  43.8
CNC1CCN([SiH3])C1>>CNC1[CH-]C[NH+]([SiH3])C1  76.5